Lowest calculated barriers found (gas phase, electronic energies)

Start: ClCC1=NOC=CCO1

| product | barrier (kcal/mol) | reaction energy (kcal/mol) |
|---|---|---|
| O=CC1COC(CCl)=N1 | 31.4 ± 2.1 | -52.5 ± 0.6 |
| C=CC1ON1C(=O)CCl | 32.1 ± 0.7 | +4.9 ± 0.6 |
| Cl/C=C1/NOC=CCO1 | 59.6 ± 0.6 | +8.2 ± 0.6 |
| Cl/C=C1\OCCC2ON12 | 63.2 ± 0.6 | +6.9 ± 0.6 |
| ClC[C@@H]1OC=C[C@@H]2ON21 | 69.5 ± 0.6 | +3.3 ± 0.6 |